[1,3] shift of a group: 6 computed examples (electronic energies, gas phase; closed-shell steps only; from a machine-learned potential)

(reaction energy, barrier; kcal/mol)
PC1=C(Cl)CCS1 → PC(=S)C1(Cl)CC1: 23.7 ± 0.5, 63.5 ± 2.1
C[SiH2]C(C)C#CSN → C[SiH2]C(C)C(N)=C=S: -14.2 ± 0.6, 57.9 ± 2.1
C=C1NC1([SiH3])N=C=S → C=C1NC([SiH3])=NC1=S: -38.3 ± 0.6, 55.1 ± 0.6
CSC1=C(C(F)Cl)SN1 → C[NH+]1SC(C(F)Cl)=C1[S-]: 13.7 ± 0.6, 70.3 ± 0.6
NCSCC#CC(=O)Br → NCSCC(Br)=C=C=O: 5.2 ± 0.6, 38.9 ± 0.6
C[SiH2][C@@H]1C(=O)[C@H]1O → C[SiH2]OC1=CC1O: -6.6 ± 0.5, 44.4 ± 0.5